Computed barriers and reaction energies (gas phase, no zero-point energy; reactants and products apart; closed-shell steps only)

C[N:1]1C(N)=[N:2]1.OC[C:3](Cl)=[C:4]=S → C[N:1]1C(N)=[N:2][C:4](=S)[C:3]1(Cl)CO (two become one): broken N1–N2; formed N1–C3, N2–C4; barrier 85 ± 9 kJ/mol, ΔE = -460 ± 3 kJ/mol

CN1C([NH2:2])=[N:1]1.OCC(Cl)=[C:3]=[S:4] → CN1C(=[NH:2])[N:1]1[S:4]/[CH:3]=C(/Cl)CO (addition): broken N2–H5; formed N1–S4, H5–C3; barrier 142 ± 3 kJ/mol, ΔE = -79 ± 3 kJ/mol

---

C/C=C(/S)[C:1](OC)([F:2])[SH:3] → C/C=C(/S)[C:1](OC)=[S:3].[FH:2] (loss of hydrogen fluoride): broken C1–F2, S3–H4; formed F2–H4; barrier 160 ± 3 kJ/mol, ΔE = -3 ± 3 kJ/mol

C/C=C(/S)[C:1](F)([SH:2])[O:3]C → C/C=C(/S)[C:1](F)=[S:2].C[OH:3] (loss of methanol): broken C1–O3, S2–H4; formed O3–H4; barrier 175 ± 3 kJ/mol, ΔE = 56 ± 3 kJ/mol

COC(F)(/[C:2](S)=[CH:1]\C)[SH:3] → CO[C@@]1(F)[C@:2](S)([CH2:1]C)[S:3]1 (rearrangement): broken S3–H4; formed C1–H4, C2–S3; barrier 198 ± 3 kJ/mol, ΔE = -15 ± 3 kJ/mol

C/[CH:1]=C(/S)[C:2](F)(S)[O:3][CH3:4] → C[CH2:1]/C(S)=[C:2](\F)S.[O:3]=[CH2:4] (loss of formaldehyde): broken C2–O3, C4–H5; formed C1–H5; barrier 229 ± 3 kJ/mol, ΔE = 64 ± 3 kJ/mol

C/[CH:1]=C(/S)[C:2](F)(S)[O:3][CH3:4] → C[CH2:1]/C(S)=[C:2](/F)S.[O:3]=[CH2:4] (loss of formaldehyde): broken C2–O3, C4–H5; formed C1–H5; barrier 237 ± 3 kJ/mol, ΔE = 58 ± 3 kJ/mol

COC(F)(S)/C(=[CH:1]\C)[SH:2] → COC(F)(S)C([CH2:1]C)=[S:2] ([1,3] hydrogen shift): broken S2–H3; formed C1–H3; barrier 240 ± 3 kJ/mol, ΔE = -9 ± 3 kJ/mol

---

C/C=C1\CC[CH:1]([S:2][CH3:3])O1 → C/C=C1\CC[CH2:1]O1.[S:2]=[CH2:3] (fragmentation): broken C1–S2, C3–H4; formed C1–H4; barrier 290 ± 3 kJ/mol, ΔE = 125 ± 3 kJ/mol

C/C=C1\CC[CH:1]([S:2][CH3:3])[O:4]1 → C/C=C(\CC[CH:1]=[S:2])[O:4][CH3:3] (rearrangement): broken C1–O4, S2–C3; formed C3–O4; barrier 323 ± 3 kJ/mol, ΔE = 85 ± 3 kJ/mol

CSC1CC/[C:2](=[CH:1]\C)[O:3]1 → CSC(CC[C:2]#[C:1]C)[OH:3] (rearrangement): broken C1–H4, C2–O3; formed O3–H4; barrier 371 ± 3 kJ/mol, ΔE = 98 ± 3 kJ/mol

C/C=[C:1]1\[CH2:2]CC(SC)[O:3]1 → CC=[C:1]=[CH:2]CC(SC)[OH:3] (rearrangement): broken C1–O3, C2–H4; formed O3–H4; barrier 383 ± 3 kJ/mol, ΔE = 104 ± 3 kJ/mol

---

C/C(=N/[NH2:3])[CH2:1][CH2:2]C(C)O → CC(N=[NH:3])=[CH2:1].CC(O)[CH3:2] (fragmentation): broken C1–C2, N3–H4; formed C2–H4; barrier 318 ± 3 kJ/mol, ΔE = 127 ± 3 kJ/mol

CC(O)C[CH2:2]/[C:1](C)=N\[NH2:3] → CC(O)C[CH3:2].C[C:1]#[N+][NH-:3] (fragmentation): broken C1–C2, N3–H4; formed C2–H4; barrier 356 ± 3 kJ/mol, ΔE = 194 ± 3 kJ/mol

C/C(CC[CH:1]([CH3:2])[OH:3])=N/N → C/C(CC[CH:1]=[O:3])=N/N.[CH4:2] (loss of methane): broken C1–C2, O3–H4; formed C2–H4; barrier 384 ± 3 kJ/mol, ΔE = 49 ± 3 kJ/mol

C/C(C[CH2:1][CH:2](C)[OH:3])=N/N → C/C(C[CH3:1])=N/N.C[CH:2]=[O:3] (loss of acetaldehyde): broken C1–C2, O3–H4; formed C1–H4; barrier 389 ± 3 kJ/mol, ΔE = 61 ± 3 kJ/mol

CC(C[CH2:2]/[C:1](C)=N\N)[OH:3] → CC(C[CH3:2])[O:3]/[C:1](C)=N\N (rearrangement): broken C1–C2, O3–H4; formed C1–O3, C2–H4; barrier 405 ± 3 kJ/mol, ΔE = 3 ± 3 kJ/mol